Substituent effects on [R]C=CC#N with methyl vinyl ether (addition), calculated (electronic energies, gas phase; relative to separate molecules; lowest routes found; from a machine-learned potential, ±0.6 kcal/mol)

R = methyl: C/C=C\C#N.C=COC → CC=C=C=NC(C)OC

R,barrier / kcal/mol,reaction energy / kcal/mol
carbamoyl,44.2,+11.8
chloro,44.3,+15.2
mercapto,47.0,+16.7
H,47.8,+17.3
methyl,49.0,+17.9